Computed reactions, easiest found (gas phase, no zero-point energy; reactants and products apart; closed-shell steps only)

Start: N[C@H](F)[C@@H](F)C1CC1
1. F.N=CC(F)C1CC1; reaction energy 0.76 ± 0.02 eV; activation energy 1.94 ± 0.02 eV  (loss of hydrogen fluoride)

Start: C[C@]1(CF)SOC[C@]1(Cl)CN
1. CC1(CF)SOC=C1CN.Cl; reaction energy 0.56 ± 0.03 eV; activation energy 2.36 ± 0.03 eV  (loss of hydrogen chloride)
2. CC1(CF)SOC/C1=C\N.Cl; reaction energy 0.46 ± 0.03 eV; activation energy 2.40 ± 0.03 eV  (loss of hydrogen chloride)
3. C=C(CF)C(Cl)(CN)COS; reaction energy 0.89 ± 0.03 eV; activation energy 2.75 ± 0.09 eV

Start: CCC(C)CBr
1. Br.C=C(C)CC; reaction energy 0.83 ± 0.02 eV; activation energy 2.43 ± 0.02 eV  (loss of hydrogen bromide)
2. CCC(Br)CC; reaction energy -0.08 ± 0.02 eV; activation energy 2.91 ± 0.02 eV
3. CCCC(C)Br; reaction energy -0.08 ± 0.02 eV; activation energy 2.92 ± 0.02 eV
4. Br.CC1CCC1; reaction energy 1.11 ± 0.02 eV; activation energy 3.54 ± 0.02 eV  (loss of hydrogen bromide)

Start: C=C1CC1S.F[C@]1(Cl)N[C@H]1P
1. C[C@]1(P[C@@H]2N[C@]2(F)Cl)C[C@@H]1S; reaction energy -1.77 ± 0.03 eV; activation energy 1.82 ± 0.03 eV  (addition)